Loss of methanol, calculated (electronic energies, gas phase; products apart, ions in contact; closed-shell steps only)

(reaction energy, barrier; kcal/mol)
COC(N)([O-])/C=C/[SiH3] | CO.N=C([O-])/C=C/[SiH3] | -20.8 ± 0.6 | 5.3 ± 0.6
COC1(O)CCC(O)=N1 | CO.O=C1CCC(O)=N1 | 6.6 ± 0.6 | 42.4 ± 0.6
C=C1ONC(N)(OC)N1O | C=C1ON=C(N)N1O.CO | 6.4 ± 0.7 | 46.8 ± 0.7
COC(O)(Cl)C(C)=O | CC(=O)C(=O)Cl.CO | 15.1 ± 0.6 | 47.9 ± 0.6
CONC(C)C#CO | CC(=N)C#CO.CO | -24.9 ± 0.6 | 58.3 ± 0.6
CCOC(CC)N(C)OC | C=NC(CC)OCC.CO | -16.1 ± 0.7 | 61.3 ± 0.7
C=C(C)C(C)(OC)[SiH](C)C | C=C(C)C(=C)[SiH](C)C.CO | 11.2 ± 0.7 | 62.6 ± 0.7
COC(=O)/C(=N\N)ON(C)[SiH3] | CN([SiH3])OC1=NNC1=O.CO | 39.9 ± 0.8 | 64.8 ± 0.8
CO/C(N)=C(/CO)CC=O | CO.N=C=C(CO)CC=O | 28.6 ± 0.7 | 66.1 ± 0.7
CCC([SiH3])(OC)ON | CCC(=[SiH2])ON.CO | 39.1 ± 0.6 | 66.9 ± 0.6
C=C(OC)C(C)(C)OC | C#CC(C)(C)OC.CO | 35.0 ± 0.4 | 79.3 ± 0.4
CC(C)C(O)(CO)C(=N)N | CC(C)C(=O)C(=N)N.CO | 13.8 ± 0.7 | 99.9 ± 0.7